Calculated reaction path (gas phase, no zero-point energy; from a machine-learned potential, ±0.8 kcal/mol)

CSC1C(=O)OC([O-])=C1c1ccc(N)cc1 → Nc1ccc(C2(CS)C=C([O-])OC2=O)cc1

Start (Å)
O -0.160 0.077 -3.227
C -0.070 0.934 -2.366
O 0.235 2.299 -2.842
C 0.220 3.139 -1.799
O 0.289 4.336 -1.915
C 0.110 2.345 -0.506
C -0.198 0.982 -0.980
C -0.500 -0.147 -0.136
C -0.574 -0.013 1.263
C -0.883 -1.089 2.089
C -1.129 -2.349 1.557
N -1.390 -3.465 2.400
C -1.049 -2.505 0.173
C -0.743 -1.436 -0.656
H -0.621 2.819 0.154
H -0.374 0.950 1.714
H -0.926 -0.943 3.163
H -1.849 -3.180 3.253
H -1.975 -4.145 1.937
H -1.226 -3.483 -0.262
H -0.691 -1.575 -1.727
C 2.720 1.344 -0.420
S 1.697 2.540 0.454
H 2.293 0.348 -0.341
H 2.830 1.612 -1.470
H 3.696 1.371 0.062

Saddle point (Å), 62.4 kcal/mol above the start
O 0.266 0.209 -3.128
C 0.169 1.100 -2.312
O 0.230 2.422 -2.722
C -0.094 3.255 -1.631
O -0.257 4.436 -1.816
C -0.187 2.421 -0.463
C -0.017 1.083 -0.869
C -0.385 -0.098 -0.090
C -0.524 0.001 1.301
C -0.869 -1.097 2.077
C -1.090 -2.339 1.489
N -1.393 -3.474 2.283
C -0.941 -2.455 0.108
C -0.595 -1.357 -0.669
H -0.627 2.779 0.450
H -0.340 0.953 1.780
H -0.962 -0.989 3.151
H -1.894 -3.223 3.121
H -1.931 -4.156 1.771
H -1.099 -3.418 -0.365
H -0.479 -1.462 -1.738
C 2.246 0.968 -0.616
S 2.239 2.573 0.110
H 2.220 0.098 0.025
H 2.597 0.855 -1.633
H 3.445 1.680 -0.047

Product (Å), 12.3 kcal/mol from the start
O 0.502 0.557 -2.864
C 0.258 1.350 -1.978
O -0.363 2.497 -2.160
C -0.376 3.273 -0.849
O -0.884 4.375 -0.911
C 0.228 2.463 0.081
C 0.627 1.151 -0.495
C -0.106 -0.078 0.053
C -0.906 0.016 1.188
C -1.545 -1.099 1.719
C -1.410 -2.346 1.116
N -2.019 -3.492 1.677
C -0.618 -2.450 -0.026
C 0.025 -1.334 -0.546
H 0.374 2.767 1.105
H -1.042 0.987 1.644
H -2.161 -1.000 2.606
H -2.855 -3.262 2.189
H -2.237 -4.183 0.977
H -0.510 -3.412 -0.514
H 0.606 -1.425 -1.453
C 2.132 0.849 -0.392
S 3.092 2.323 -0.870
H 2.367 0.580 0.637
H 2.401 0.026 -1.052
H 4.152 1.630 -1.312

Changing bonds at start, saddle and product (Å; atoms numbered as listed): C6-S23 1.86, 2.50, 3.02; C22-H26 1.09, 1.51, 2.35; C7-C22 2.99, 2.28, 1.54; S23-H26 2.35, 1.51, 1.34


NCC(=O)CNN → NC/C(O)=C/NN

Start (Å)
N -0.207 -2.237 1.645
C -0.883 -1.404 0.672
C -0.105 -0.137 0.412
O 0.784 0.225 1.152
C -0.524 0.698 -0.786
N 0.343 1.817 -1.063
N 1.627 1.318 -1.455
H -0.860 -2.802 2.166
H 0.301 -1.647 2.291
H -1.002 -1.935 -0.276
H -1.889 -1.077 0.971
H -1.538 1.067 -0.600
H -0.564 0.062 -1.669
H 0.435 2.367 -0.216
H 2.201 1.134 -0.640
H 2.071 2.036 -2.009

Saddle point (Å), 48.6 kcal/mol above the start
N -0.287 -2.223 1.263
C -1.159 -1.129 0.854
C -0.297 0.045 0.446
O 0.643 0.390 1.187
C -0.509 0.647 -0.828
N 0.299 1.840 -1.079
N 1.578 1.155 -1.267
H -0.813 -2.935 1.751
H 0.397 -1.850 1.910
H -1.781 -1.443 0.016
H -1.823 -0.766 1.650
H -1.463 0.586 -1.332
H 0.803 0.174 -1.413
H 0.396 2.371 -0.216
H 2.052 1.033 -0.373
H 2.157 1.589 -1.976

Product (Å), 11.3 kcal/mol from the start
N -0.450 -2.315 1.047
C -1.177 -1.047 0.982
C -0.300 0.001 0.381
O 0.824 0.214 1.108
C -0.587 0.648 -0.758
N 0.256 1.633 -1.380
N 1.668 1.271 -1.181
H -0.992 -2.998 1.559
H 0.407 -2.170 1.567
H -2.060 -1.172 0.359
H -1.503 -0.685 1.965
H -1.494 0.414 -1.294
H 1.809 0.473 -1.793
H 0.149 2.509 -0.879
H 1.446 0.689 0.517
H 2.198 2.023 -1.607

Bond lengths, start to saddle to product (Å; atoms in order): C5-H13 1.09, 1.51, 2.62; N7-H15 1.01, 1.02, 1.81; O4-H15 2.46, 2.20, 0.98; N7-H13 2.53, 1.26, 1.02